Dissociation, calculated barrier and reaction energy (electronic energies, gas phase; products in contact; ±0.6 kcal/mol)

(barrier, reaction energy; kcal/mol)
CC1(C(N)Br)CC1 → CC1(C=[NH2+])CC1.[Br-]: 19.0, 9.6
NO[C@@H]1CNO[C@H](Cl)O1 → NOC1CNOC=[O+]1.[Cl-]: 35.6, 33.0
NCC/C=N\[OH2+] → C=C[N-][OH2+].C=[NH2+]: 40.4, 29.6
CSC(Cl)N/C(C)=C/P → CS/C=[NH+]/C(C)=C/P.[Cl-]: 22.0, 4.5
C#C[C@@H]1CNCC[C@@]1(N)Br → C#CC1CNCCC1=[NH2+].[Br-]: 18.7, 7.2
NN/C=C\NCBr → C=[NH+]/C=C\NN.[Br-]: 13.0, 6.8